Isomers, calculated energies in kcal/mol (gas phase, electronic energies; best shapes found; ±0.6 kcal/mol)

isomer,energy
CC1=CCC(Cl)O1,0.0
CC(=O)/C=C/CCl,1.9
CC1=CC(CCl)O1,26.1

---

isomer,energy
C[C@H]1[C@H](F)[C@H](Cl)C(=N)O[C@H]1S,0.0
C[C@@H]([C@H](F)[C@H](Cl)C#N)[C@@H](O)S,4.5
C[C@@H]([C@H](F)C(Cl)=C=N)[C@@H](O)S,28.5
C[C@@H]1[C@@H](O)S[C@](Cl)([C]N)[C@H]1F,35.9

---

isomer,energy
CCCSCB(O)CC,0.0
CCCSB(C)CCO,21.9
CCCSCB(C)CO,45.1

---

isomer,energy
C/C=C(O)/C(C)=N/O,0.0
CC1=C(O)C(C)N1O,27.6
C[C@@H]1C(=O)[C@]1(C)NO,35.6